Addition, calculated (electronic energies, gas phase; relative to separate molecules; closed-shell steps only; ±0.8 kcal/mol)

(barrier, reaction energy; kcal/mol)
ClCC1=NOC1.N/C(C=O)=C/S → N[C@](C=O)(C=S)[C@@]1(CCl)CON1: 16, -10
C1=CN=CC1.C=C=NC(C)N → C=C(/N=C(\C)N)C1CC=NC1: 30, -39
C#CC1=NN(C)O1.O=C1CCSN1 → C=C(OC1=NSCC1)C1=NN(C)O1: 31, -26
C=C(C)P(C)Cl.CC1=C[SiH]1O → C=C(C[C@]1(C)C[Si@@H]1O)P(C)Cl: 33, -18
C=C(C)P(C)Cl.CC1=C[SiH]1O → C=C1[C@H](C[C@@H](C)P(C)Cl)[Si@@H]1O: 36, -13
CC1=C(CCl)C1.NN1C=NOC1 → C=C1C[C@]1(CCl)[C@@H]1NOCN1N: 36, -22
C[C@H]1C[C@]1(C)P.NOCSC=O → C[C@H]1C[C@]1(C)P[C@H](O)SCON: 38, -13
C=CCC(N)=O.CCC1C=C1N → C=CCC(=N)O[C@H]1[C@H](N)[C@H]1CC: 39, -21
CB1CC(C)O1.N/C(F)=C\N=O → CB1O[C@H](C)[C@@H]1[C@@](N)(F)/C=N\O: 41, -26
CC(=O)Cl.O=C=NC(=O)O → CC(O)(Cl)OC(=O)N=C=O: 43, 1
N=CC1(O)CO1.OC#C[SiH3] → OC#C[SiH2]NCC1(O)CO1: 45, -40
C/C(C=N)=N/S.CCN(O)CN → CCN(O)CNC(N)/C(C)=N\S: 46, -15
C#CC(O)F.COC(=O)CP → COC(O)(C=C=C(O)F)CP: 48, 5
CC[SiH2]O.N#CNC(O)S → CC[SiH2]OC(=N)NC(O)S: 50, -22
C/C(=C/Br)CN.OC1OC12CC2 → C[C@H](CN)[C@@H](Br)[C@@]1(O)OC12CC2: 94, -29